Loss of hydrogen fluoride, calculated barrier and reaction energy (gas phase, no zero-point energy; products apart; closed-shell steps only; machine-learned potential, ±0.5 kcal/mol)

(barrier, reaction energy; kcal/mol)
CC1=CC(F)N1C → CC#C/C=N/C.F: 82.6, 12.0
C[C@H](C[C@H](N)F)NO → CC(/C=C/N)NO.F: 46.1, 17.6
C#CC1(F)CNN1 → C#CC1=NNC1.F: 48.4, 5.0
CPCCF → C=CPC.F: 62.4, 13.0
N=C1C[C@H]1[C@H](F)NO → F.N=C1CC1/C=[NH+]\[O-]: 28.3, 14.0
C[C@H]1CO[C@@H](F)C1 → CC1C=COC1.F: 52.7, 19.7